Loss of fluoromethane, calculated (gas phase, electronic energies; products apart; closed-shell steps only)

reaction energy in kJ/mol
CC(CF)CCF>>C/C=C\CF.CF  +117 ± 2
CC(O)/C(O)=C(\F)CCF>>C=C(F)C(=O)C(C)O.CF  +66 ± 3
C[C@H](CN)[C@](O)(S)CF>>CC(CN)C(O)=S.CF  +31 ± 3
CPCF>>C=P.CF  +118 ± 1
CPC(F)F>>CF.FC=P  +144 ± 2
FCCP>>C=P.CF  +115 ± 1
COC(F)CNO>>CF.O=CCNO  +66 ± 2
OCPCCF>>C=PCO.CF  +112 ± 2
NPCCF>>C=PN.CF  +88 ± 1
CPC(F)(F)F>>CF.FC(F)=P  +175 ± 2